Loss of methane, calculated barrier and reaction energy (gas phase, electronic energies; products apart; closed-shell steps only; from a machine-learned potential)

barrier, reaction energy in kcal/mol
- C=C(CN)P(C)O → C.C=C(CN)P=O: 69.5 ± 0.5, +15.5 ± 0.5
- C/C(=C/CO)N(C)S → C.C[N+]([S-])=C=CCO: 73.9 ± 0.6, +38.4 ± 0.6
- CCC[Si](C)(C)NC → C.CCC/[Si](C)=N\C: 82.2 ± 0.6, +48.9 ± 0.6
- CN(C)NC(C)(C)O → C.CC(=O)NN(C)C: 81.7 ± 0.6, -1.5 ± 0.6
- CC1(O)C=CC(F)(F)CO1 → C.O=C1C=CC(F)(F)CO1: 86.2 ± 0.7, +3.3 ± 0.7
- C/N=C/B(C)C → C.C=[N+]1C=[B-]1C: 85.6 ± 0.5, +33.0 ± 0.5
- BCC(C)C(C)(C)N → BCC(C)C(C)=N.C: 85.5 ± 2.1, +13.3 ± 0.6
- C[C@@H]1C=C2OC[C@H]2C1 → C.C1=CC2=C(C1)CO2: 81.7 ± 0.3, +27.6 ± 0.3
- C/C=C(\C)[C@@H](N)[C@@H](C)O → C.C/C=C(\C)C(N)C=O: 89.4 ± 0.6, +11.2 ± 0.6
- CS[C@@](C)([C@H](C)O)[C@@H](C)S → C.CS[C@@](C)(C=O)[C@@H](C)S: 89.5 ± 0.7, +6.9 ± 0.7
- CCNC[C@@H](O[C@@H](C)F)SN → C.C=NC[C@@H](O[C@@H](C)F)SN: 85.2 ± 2.1, +15.5 ± 0.8
- CN[C@@]1(C)CSCC[C@]1(C)N → C.CNC1(C)CSCCC1=N: 81.0 ± 2.1, +12.1 ± 0.8
- BCC(C)C(C)(C)N → B/C=C/C(C)(C)N.C: 91.7 ± 2.1, +13.1 ± 0.6
- CSN(C)CC#CO → C.CN([S-])C=C=C=[OH+]: 62.1 ± 2.1, +10.0 ± 0.6
- C/C(O)=N\P(C)C(C)[SiH3] → C.CC([SiH3])P(C)N=C=O: 81.4 ± 0.6, -1.4 ± 0.6